[1,3] shift of a group, calculated (electronic energies, gas phase; closed-shell steps only; machine-learned potential, ±0.5 kcal/mol)

reaction energy in kcal/mol
- CC1=C(F)OC(CO)C1 → C[C@]1(C(=O)F)C[C@@H]1CO: -8
- C=NC1CC(C(C)=O)=CN1 → C=N[C@H]1C[C@]1(C=N)C(C)=O: 21
- CCN=C=C(N)[SiH](C)N → CC[C@](N)(C#N)[Si@@H](C)N: -28
- CC(C)=C1OO1 → CC1(C)OC1=O: -76
- CC(=O)N(C)C(=N)Br → CN/C(Br)=N/C(C)=O: 0
- CC1=CC(=O)C1[SiH3] → CC1=CC(O[SiH3])=C1: 28
- CSC(C)(C)N(C)O → CC(C)([S-])[N+](C)(C)O: 13
- O=C1CC2=CC2C1=O → O=C1CC2(C=C2)C1=O: 3
- C=C1CCC(=O)S1 → O=C1CCC(=S)C1: 7
- C#CC(C)(F)C=O → CC(=C=CF)C=O: -4